Lowest calculated barriers found (electronic energies, gas phase; products apart; closed-shell steps only; from a machine-learned potential)

C=N/C(O)=C\CC

| product | barrier (eV) | reaction energy (eV) | kind |
|---|---|---|---|
| C/C=C\C(O)=N/C | 1.41 ± 0.02 | -0.37 ± 0.02 | [1,5] hydrogen shift |
| C/C=C/C(O)=N\C | 1.52 ± 0.02 | -0.47 ± 0.02 | [1,5] hydrogen shift |
| CCC1CN=C1O | 1.63 ± 0.02 | -0.20 ± 0.02 | ring closure (ring of 4) |
| C=[NH+]/C([O-])=C\CC | 1.91 ± 0.02 | 0.84 ± 0.02 | [1,3] hydrogen shift |
| C=NC(=O)CCC | 2.51 ± 0.02 | -0.59 ± 0.02 | [1,3] hydrogen shift |
| C/N=C(/O)C1CC1 | 2.55 ± 0.09 | -0.11 ± 0.02 |  |
| C=C/C(O)=N\CC | 2.70 ± 0.02 | -0.40 ± 0.02 | [1,5] shift of a group |
| OC1=NCCCC1 | 3.48 ± 0.02 | -1.33 ± 0.02 |  |

CN1C=N[Si@H](C)[C@H]1N

| product | barrier (eV) | reaction energy (eV) | kind |
|---|---|---|---|
| CN1C=N[Si-](C)C1[NH3+] | 2.58 ± 0.03 | 2.36 ± 0.03 | [1,3] hydrogen shift |
| CN/C=N\[SiH](C)C=N | 2.82 ± 0.03 | 0.49 ± 0.02 |  |
| [C-]#[N+][Si@H](C)[C@@H](N)NC | 3.53 ± 0.02 | 0.61 ± 0.03 |  |
| C=[SiH]/N=C\N(C)CN | 3.75 ± 0.02 | 1.81 ± 0.02 |  |

CC(=O)N1N[C@H](CF)[C@]1(F)P

| product | barrier (eV) | reaction energy (eV) | kind |
|---|---|---|---|
| CC(=O)N1NC(CF)C1=P.F | 1.99 ± 0.03 | 0.39 ± 0.03 | loss of hydrogen fluoride |
| CC(=O)N(N)C(F)(P)/C=C/F | 3.24 ± 0.03 | -0.14 ± 0.03 |  |